Hydrogen shift, calculated reaction energy (gas phase, no zero-point energy; closed-shell steps only; from a machine-learned potential)

reaction energy in kcal/mol
CN1CC(Cl)S1 | C[NH+]1C[C-](Cl)S1 | 55.7 ± 0.4
CCC1[SiH2]CCN1C | CCC1[SiH2][CH-]C[NH+]1C | 52.2 ± 0.6
C1=NCCN1 | C1=N[CH-]C[NH2+]1 | 57.6 ± 0.4
CC1(C)NCCCC1=O | CC1(C)[NH2+]CCC=C1[O-] | 42.9 ± 0.6
Nc1ccc(-c2cc(F)no2)cc1 | N=C1C=CC(c2cc(F)no2)=CC1 | 28.9 ± 0.9
CN1CBCC1 | C[NH+]1C[BH-]=CC1 | 22.9 ± 0.4
C1=NCCN1 | C1=[NH+][CH-]CN1 | 48.3 ± 0.3
CC1(C)COC(Br)=C1F | CC1(C)C=[O+][C-](Br)C1F | 39.4 ± 2.1
C=CCC[C@@H]1C[C@](C)(F)O1 | C=CCC[C@@H]1[CH-][C@](C)(F)[OH+]1 | 85.9 ± 0.7
CC1NNCC1=C=N | C[C@@H]1N[N-]C[C@@H]1C#[NH+] | 35.9 ± 2.1